Easiest reactions found, calculated (gas phase, no zero-point energy; relative to separate molecules; products apart, ions in contact; closed-shell steps only)

product, barrier, reaction energy (kcal/mol)

From FC1(Cl)NOO1.OC1=CN1
FC1(Cl)NOO1.NC=C=O	4.9 ± 0.7	-54.8 ± 0.7
O=C1C=[NH+]1.[O-]NC(O)(F)Cl	6.6 ± 2.1	-75.6 ± 2.1

* * *

From CC1NN1CP.O=CC1=CCP1
C/C=N/CP.N=[PH]1CC=C1C=O	44.8 ± 2.2	-25.0 ± 0.8
CC1N=[N+]1CP.[O-]/C=C1\CCP1	46.9 ± 2.2	39.7 ± 2.2  (hydrogen transfer between molecules)
C[C@]1([C@@H]2CP/C2=C/O)NN1CP	57.5 ± 0.8	-16.8 ± 0.8  (addition)

* * *

From C=C1NO1.CCN(N)C=S
CCN(N)C1CC(=O)NS1	-0.9 ± 0.7	-82.1 ± 0.7
C=C=N.CCN(N)C=S=O	7.8 ± 0.8	-26.0 ± 0.7

* * *

From C[C@]12C[C@H]1[C@H]2C(=O)Cl
C=C(C)/C=C\C(=O)Cl	39.1 ± 0.6	-22.8 ± 0.6
C=C/C(C)=C\C(=O)Cl	39.8 ± 0.6	-27.3 ± 0.6
C[C@@]12C[C@@H]1C2=C=O.Cl	46.3 ± 0.6	42.2 ± 0.6  (loss of hydrogen chloride)
CC1(/C=C(\O)Cl)C=C1	60.8 ± 0.6	29.4 ± 0.6

* * *

From C=C(C)/C(C)=N\N
CC(C)=C(C)N=N	30.9 ± 0.5	2.0 ± 0.5  ([1,5] hydrogen shift)

* * *

From CC#CCC([O-])(F)F
C/[C-]=C(\F)CC(=O)F	28.0 ± 0.6	26.0 ± 0.6  ([1,3] shift of a group)
C/C(F)=[C-]/CC(=O)F	28.8 ± 0.6	20.9 ± 0.6  ([1,4] shift of a group)
C[C-]=C=CC(O)(F)F	48.3 ± 0.6	30.8 ± 0.6  ([1,3] hydrogen shift)

* * *

From C=C1/C(=C(/C)N)NP1C
CC(=N)C12NP1(C)=C2C	29.8 ± 0.6	-7.2 ± 0.6
C=C([P-]C)C(=N)C(C)=[NH2+]	39.0 ± 2.1	27.1 ± 2.1  (ring opening)
C=C1C2(C(C)N)N=P12C	73.6 ± 0.6	1.3 ± 0.6

* * *

From CO/C(C)=C/C1NN1C
C/N=[NH+]/[CH-]/C=C(\C)OC	38.8 ± 0.6	6.2 ± 0.6  (ring opening)

* * *

From CC(O)=C=C(C)OC=O
CC#CC(C)=O.O=CO	22.8 ± 0.4	3.0 ± 0.4  (loss of formic acid)
CC#CC(C)(O)OC=O	34.6 ± 0.5	-4.1 ± 0.4  ([3,3] sigmatropic shift)
CC(=O)C1=C(C)OC1O	35.3 ± 0.4	-5.6 ± 0.4
CC(=O)/C=C(\C)OC=O	44.7 ± 0.4	-24.2 ± 0.4  ([1,3] hydrogen shift)
CC#CC(C)O.O=C=O	45.8 ± 0.4	-15.8 ± 0.4  (loss of carbon dioxide)

* * *

From O=CONCO
N=CO.O=CO	45.5 ± 0.4	-34.4 ± 0.4  (loss of formic acid)
OC1OCNO1	45.5 ± 0.4	5.3 ± 0.4
C=NOC=O.O	59.4 ± 0.4	9.4 ± 0.4  (loss of water)
O=COCNO	60.7 ± 0.4	-0.8 ± 0.4

* * *

From CP1C=COC(C)(C)N1
CC(C)=NP(C)/C=C\O	27.6 ± 0.6	7.8 ± 0.6
CC(C)=NP(C)CC=O	48.6 ± 0.6	4.0 ± 0.6
C=C(C)O/C=C\P(C)N	79.5 ± 0.6	19.8 ± 0.6

* * *

From CC[C@H](F)[C@]1(S)SCC=C1C
CCC(F)C(=S)/C(C)=C\CS	38.8 ± 0.8	17.4 ± 0.8
CCC(F)c1sccc1C.S	44.8 ± 0.8	1.9 ± 0.8  (loss of hydrogen sulfide)
CC/C(F)=C1/SCC=C1C.S	53.8 ± 2.2	16.6 ± 0.8  (loss of hydrogen sulfide)
CC[C@H](F)[C@]12SCC[C@@]1(C)S2	56.0 ± 0.8	-4.2 ± 0.8
C=C[C@@](C)(S)C(=S)[C@@H](F)CC	63.5 ± 0.8	23.7 ± 0.8
C/C=C/F.CC1=C(S)SCC1	65.9 ± 0.8	25.1 ± 0.8